Isomers by computed energy, kJ/mol (electronic energies, gas phase; best shapes found; from a machine-learned potential, ±3 kJ/mol)

C1COCC2NP2C1  0
C=CCP/N=C/CO  13
C=CCP1NC1CO  28
C=CC/P=[NH+]/[CH-]CO  92

---

CC[C@H](C)[C@H](C)B(C)Br  0
CC[C@H](C)[C@H](C)CBBr  46
CC[C@H](C)[C@H](C)BCBr  150
CCC(C)CCBCBr  153